Calculated reaction energies (gas phase, electronic energies; products in contact; closed-shell steps only; ±0.6 kcal/mol)

reaction, reaction energy (kcal/mol)
CC1=CO[SiH2]C1=C=O -> Cc1co[siH]c1C=O | +19.6
CC1=CO[SiH2]C1=C=O -> CC1=C(C#[O+])[SiH-]OC1 | +50.6
CC1=CO[SiH2]C1=C=O -> C/C(C=O)=C1/[SiH2]C1=O | +69.3
CC1=CO[SiH2]C1=C=O -> C=C=CO[SiH2]C#CO | +65.5
CC1=CO[SiH2]C1=C=O -> CC1=C2[SiH2]OC1C2=O | +73.5
CC1CCNCC1=C=O -> C=C(C=O)C(C)CC=N | +6.6
CC1CCNCC1=C=O -> C=CC(C)C(=C=O)CN | +15.8
CC1CCNCC1=C=O -> C=CCCNCC#CO | +54.4
CC1CCNCC1=C=O -> O=C1C[C@@H]2CCNC[C@@H]12 | +8.2
CC1CCNCC1=C=O -> C=NCC(=C=O)C(C)C | +17.2
CC1CCNCC1=C=O -> C/C=C/CNCC#CO | +51.5
C[C@@H]1[C@H](C)NN[C@@H]1S -> C[C@@H]1[C@H](C)N[NH2+][C@@H]1[S-] | +17.0
Cl[SiH2]c1ccccc1 -> Cl[SiH]=C1C=CCC=C1 | +48.3
Cl[SiH2]c1ccccc1 -> Cl[Si@@H]1C2=CCC=C[C@@H]21 | +56.5
[O-]CC(Br)c1ccccc1 -> OCC(Br)c1[c-]cccc1 | +14.8
[O-]CC(Br)c1ccccc1 -> C1=CC2=CCOC2C=C1.[Br-] | -9.9
[O-]CC(Br)c1ccccc1 -> OC[C-](Br)c1ccccc1 | +4.9
[O-]CC(Br)c1ccccc1 -> Br[CH-]COc1ccccc1 | +27.8
[O-]CC(Br)c1ccccc1 -> OCC(Br)c1c[c-]ccc1 | +27.4
NC1=C2CC(N=C1O)N2 -> C=C1NC=NC(O)=C1N | -74.8
NC1=C2CC(N=C1O)N2 -> N=C1CC=NC(O)=C1N | -69.4
NC1=C2CC(N=C1O)N2 -> N=C1C(O)=N[C@@H]2C[C@H]1N2 | -52.0